Computed reactions and their energies (electronic energies, gas phase; products apart; machine-learned potential, ±2 kJ/mol)

CC[C@H]1CC[C@H](S)S1

| product | reaction energy (kJ/mol) |
|---|---|
| CCC(S)CCC=S | +77 |
| CCC1CC=CS1.S | +79 |
| CCC1CC[CH-][SH+]S1 | +223 |
| CCC(S)C/C=C/S | +78 |
| CCC(S)C/C=C\S | +75 |
| CCC(CC)SC=S | +53 |
| CC[C@H]1C[C@H](S)CS1 | -3 |
| CC[C@H]1C[C@H](C=S)S1.[H][H] | +205 |